Isomers by computed energy, kJ/mol (gas phase, electronic energies; best shapes found; from a machine-learned potential)

isomer,energy
COCC(Br)C(=O)CN,0
COCO/C(=C\Br)CN,87 ± 3
COCOC1(CBr)CN1,109 ± 3
COCO[C@H]1[C@@H](N)[C@@H]1Br,128 ± 3

isomer,energy
O=C1C/C(=C\Cl)C=C1F,0
O=C1C=C=CCC1(F)Cl,185 ± 3
O=C1CC2=C[C@H]2[C@@]1(F)Cl,231 ± 3

isomer,energy
C[Si](=P)C#CCl,0
ClC#C[SiH]1CP1,27 ± 2
C=P[SiH2]C#CCl,52 ± 2

isomer,energy
NCC1=C(Br)COC1=S,0
S=C1OC[C@H](Br)[C@]12CN2,61 ± 3
C=C(Br)C1(CN)SC1=O,79 ± 3
NCC(=C=S)C(Br)C=O,98 ± 3
NCC(=C=S)/C(Br)=C\O,123 ± 3
SC12NCC1=C(Br)CO2,179 ± 3
NCSC1=C=C(Br)CO1,226 ± 3
NC[C@]12[C]OC[C@@]1(Br)S2,244 ± 3

isomer,energy
C/C(=C(F)/N=C/F)C(C)C,0
CC(C)[C@]1(C)C(F)=N[C@@H]1F,21 ± 3
C[C@H]1C[C@]1(C)/C(F)=N/CF,29 ± 3
CC(C)=C(C)[C-](F)/[NH+]=C/F,203 ± 3

isomer,energy
C/N=C(\O)CC(C)CC(C)=O,0
C/N=C1/C[C@H](C)C[C@](C)(O)O1,1 ± 3
CNC(=O)CC(C)/C=C(\C)O,6 ± 3

isomer,energy
B[C@H]1CC[C@@H](CO)C1,0
B/C=C/CC(C)CO,30 ± 2
B/C=C\CC(C)CO,37 ± 2
BC[C@@H]1C[C@@H](CO)C1,74 ± 2

isomer,energy
O=C1[C@H](C(F)F)CC[C@H]1C(F)(F)F,0
OC1=C(C(F)F)CCC1C(F)(F)F,32 ± 4
O=C=C(CCCC(F)F)C(F)(F)F,94 ± 4
O=CC(C/C=C/C(F)F)C(F)(F)F,104 ± 4
O=CC(CCC=C(F)F)C(F)(F)F,117 ± 4

isomer,energy
C=C1PCCC1(C)CO,0
C=C1OCC1(C)CCP,105 ± 3
C#CC(C)(CO)CCP,143 ± 3

isomer,energy
O=C1[C@H](CCl)CC[C@H]1OC(F)(F)F,0
OC1=C(OC(F)(F)F)CCC1CCl,33 ± 4
O=C=C(CCl)CCCOC(F)(F)F,81 ± 4
O=CC(C/C=C/CCl)OC(F)(F)F,99 ± 4
C=CC(OC(F)(F)F)/C(O)=C/CCl,113 ± 4
O=C=C(CCCCCl)OC(F)(F)F,129 ± 4